Isomers by computed energy, kcal/mol (gas phase, electronic energies; best shapes found; machine-learned potential)

isomer,energy
COC1(Br)CCCCO1,0.0
CO[C@]1(Br)CC[C@H](C)O1,0.7 ± 0.6
C=CCCC(O)(Br)OC,15.0 ± 0.6
C=CCC(O)(CBr)OC,16.2 ± 0.6

isomer,energy
C#C[C@@]12COC[C@@H](C1)S[C@H]2N,0.0
C=C1N[C@H](S)[C@]12C=CCOC2,7.0 ± 0.8
C#C[C@]1([C@H](N)S)C=CCOC1,17.8 ± 0.8
C#C[C@]1([C@H]([NH3+])[S-])C=CCOC1,36.0 ± 0.8

isomer,energy
CCC1=CC=COC1,0.0
C/C=C1\C=CCOC1,3.2 ± 0.3
C=C(/C=C\C=O)CC,5.4 ± 0.3
C1=CC2(CC2)COC1,12.7 ± 0.3
CCC1=CO[C@H]2C[C@@H]12,12.8 ± 0.3

isomer,energy
C1CO[SiH2]C1,0.0
OC/C=C/[SiH3],45.7 ± 0.3
C=CC(O)[SiH3],49.6 ± 0.3
[SiH3]C1CCO1,60.7 ± 0.3
OCCC=[SiH2],65.4 ± 0.3

isomer,energy
C[Si]1(O)COC=CS1,0.0
CO/C=C\S[Si](C)=O,35.0 ± 0.6
C[Si@]1(O)CO[C@@H]1C=S,37.0 ± 0.6
C[Si]1([O-])COCC=[S+]1,47.2 ± 0.6

isomer,energy
C=C/C=C(\C)CO,0.0
C=C/C=C(/C)CO,0.7 ± 0.3
C[C@@]12CO[C@@H](C1)C2,5.0 ± 0.3
CC1(CO)C=CC1,10.7 ± 0.3

isomer,energy
C=C=CC1C=NC(=O)C1,0.0
C=C1C=CC=NC(=C)O1,6.9 ± 0.7
C=C=CC1C=NC(O)=C1,12.0 ± 0.6

isomer,energy
OC/C=C/c1ccccc1,0.0
c1ccc(C2CCO2)cc1,10.8 ± 0.4
C1=CC2C=CC1=COCC2,57.5 ± 0.4

isomer,energy
N/C=C/C(F)=C1/CCC=NN1,0.0
N[C@H]1C[C@@]1(F)C1=NN=CCC1,13.0 ± 0.8
N[C@H]1CC(F)=C2CC[C@H]1N=N2,23.1 ± 0.8
N[C@H]1C[C@@H](F)C2=NN3[C@@H]1[C@H]3C2,33.6 ± 0.8
N[C@H]1C[C@@]2(F)C3=NN[C@@H]1C[C@H]32,36.1 ± 0.8

isomer,energy
C#CC#CC(=S)OCC,0.0
C#CC#CC(=S)CCO,4.9 ± 0.6
C#CC#CC1(S)CCO1,18.3 ± 0.6
SC1=C=C=C=COCC1,34.8 ± 0.6